[3+2] cycloaddition, calculated reaction energy and barrier (electronic energies, gas phase; relative to separate molecules; ±4 kJ/mol)

(reaction energy, barrier; kJ/mol)
C[Si](C)(Cl)Cc1cccs1.O=[N+]([O-])O>>C[Si](C)(Cl)CC1=C[C@@H]2ON(O)O[C@@H]2S1  36  154
CN=[N+]=[N-].C[Si](C)(Cl)COc1ccccc1>>CN1N=N[C@@H]2C=C(OC[Si](C)(C)Cl)C=C[C@@H]21  13  145
C/C(O)=C\CN.NCSC#CF>>CC1(O)C(CN)C(F)=[C-][S+]1CN  -73  100
Cc1ccc(C[Si](C)(C)Cl)cc1.O=[O+][O-]>>CC1=C[C@@H]2OOO[C@]2(C[Si](C)(C)Cl)C=C1  -103  43
C[Si](C)(Cl)Cc1ccco1.O=[O+][O-]>>C[Si](C)(Cl)CC1=C[C@@H]2OOO[C@@H]2O1  -204  15
C[Si](C)(Cl)Cc1cccs1.O=[N+]([O-])O>>C[Si](C)(Cl)C[C@@]12ON(O)O[C@@H]1C=CS2  44  160
C=[N+](C)[O-].C[Si](C)(Cl)Cc1cccs1>>CN1C[C@@H]2SC(C[Si](C)(C)Cl)=C[C@@H]2O1  -63  75
C=CC(S)C=S.C=N[C]C1=CC1>>S=C[C@@H](S)[C@H]1CCN=C1C1=CC1  -307  75
C=[N+]=[N-].C[Si](C)(Cl)Cc1ccncc1>>C[Si](C)(Cl)C[C@@]12C=CN=C[C@@H]1CN=N2  -15  128
C=[O+][O-].C[Si](C)(Cl)Cc1ccc(N)cc1>>C[Si](C)(Cl)CC1=C[C@@H]2OOC[C@]2(N)C=C1  -128  37
C=[N+](C)[O-].C[Si](C)(Cl)CC=O>>CN1COC(C[Si](C)(C)Cl)O1  -77  37
C=[N+](C)[O-].C[Si](C)(Cl)CC#N>>CN1CN=C(C[Si](C)(C)Cl)O1  -96  61